Computed reactions, easiest found (gas phase, electronic energies; reactants and products apart; closed-shell steps only; machine-learned potential)

reaction, reaction energy, barrier (eV)
C=CC(=S)OC#CP>>O=C=C(P)CC=C=S,-1.11 ± 0.02,1.27 ± 0.03
C=CC(=S)OC#CP>>C=CC(=S)C(P)=C=O,-1.70 ± 0.02,1.74 ± 0.02
C=CC(=S)OC#CP>>C=C=C=S.O=C=CP,0.33 ± 0.02,1.89 ± 0.02
C=CC(=S)OC#CP>>C=CC(=S)O[C]C=P,1.21 ± 0.02,2.32 ± 0.02
C=C1C2=NO[C@@H](C)P[C@@H]12>>C=C(C#N)C=P.CC=O,-2.62 ± 0.03,0.76 ± 0.03
C=C1C2=NO[C@@H](C)P[C@@H]12>>C=C1C=C1N=O.CC=P,2.30 ± 0.03,2.45 ± 0.03
C=C1C2=NO[C@@H](C)P[C@@H]12>>C=CP[C@H]1C(=C)[C@@H]1N=O,0.18 ± 0.03,2.51 ± 0.09
C=C1C2=NO[C@@H](C)P[C@@H]12>>C=C1/C(=N/O)C1/P=C/C,-0.11 ± 0.03,2.56 ± 0.03
C/C(Br)=C(\C)C1CC1>>Br.C=C=C(C)C1CC1,1.39 ± 0.03,2.73 ± 0.02
C/C(Br)=C(\C)C1CC1>>C=C(Br)/C(C)=C/CC,-0.32 ± 0.02,3.60 ± 0.02
NC1=C2CCC2C1>>C=C(N)C1=CCC1,-1.32 ± 0.02,1.11 ± 0.02
NC1=C2CCC2C1>>CC1CCC1=C=N,-0.97 ± 0.02,3.87 ± 0.02
C=N/C=C(/Cl)C1CO1>>ClC1=CCOCN=C1,-1.04 ± 0.02,1.28 ± 0.02
C=N/C=C(/Cl)C1CO1>>ClC1=COCCN=C1,-1.19 ± 0.02,2.39 ± 0.03
CN1C(S)PC1(C)C>>C[NH+]1C([S-])PC1(C)C,0.60 ± 0.02,1.23 ± 0.02
CN1C(S)PC1(C)C>>CN(C=S)C(C)(C)P,-0.32 ± 0.03,2.17 ± 0.09
CN1C(S)PC1(C)C>>C/N=C\S.CC(C)=P,0.75 ± 0.03,2.68 ± 0.09
C[C@@]1(SSN)C[C@@H](N)C[SiH2]1>>CC1(SSN)CC=C[SiH2]1.N,0.64 ± 0.03,2.70 ± 0.03
C[C@@]1(SSN)C[C@@H](N)C[SiH2]1>>CC1(SSN)C=CC[SiH2]1.N,0.64 ± 0.03,2.83 ± 0.03
C[C@@]1(SSN)C[C@@H](N)C[SiH2]1>>C=C1CC(N)C[SiH2]1.NSS,1.14 ± 0.03,3.10 ± 0.03
CC/C(C)=C(/O)CN>>CCC(C)C(=O)CN,-0.40 ± 0.02,2.88 ± 0.02
CC/C(C)=C(/O)CN>>CC[C@@H](C)[C@@]1(O)CN1,0.59 ± 0.02,3.35 ± 0.02
CC/C(C)=C(/O)CN>>C.C=C(C)/C(O)=C/N,0.62 ± 0.02,3.59 ± 0.02
CC/C(C)=C(/O)CN>>CCC(C)=C=CN.O,1.16 ± 0.02,3.80 ± 0.02
CC/C(C)=C(/O)CN>>CCC(C)=C=O.CN,0.95 ± 0.02,4.49 ± 0.02
CC/C(C)=C(/O)CN>>C=N.CC/C(C)=C/O,1.15 ± 0.02,4.74 ± 0.02
C=C[C@@H](C)[C@](C)(O)F>>C=CC(C)C(C)=O.F,0.48 ± 0.02,1.89 ± 0.02
C=C[C@@H](C)[C@](C)(O)F>>C/C=C\C.CC(=O)F,0.29 ± 0.02,2.04 ± 0.02
C=C[C@@H](C)[C@](C)(O)F>>C=CC(C)C(=C)O.F,1.00 ± 0.02,2.37 ± 0.02
C=C[C@@H](C)[C@](C)(O)F>>C[C@@H]1[C@@H](C)O[C@]1(C)F,0.20 ± 0.02,2.95 ± 0.03
C=C[C@@H](C)[C@](C)(O)F>>C/C=C/C.C=C(O)F,1.33 ± 0.02,3.01 ± 0.02
C=C[C@@H](C)[C@](C)(O)F>>C/C=C\C.C=C(O)F,1.37 ± 0.02,3.10 ± 0.02
C=C[C@@H](C)[C@](C)(O)F>>C[C@@H]1CCO[C@]1(C)F,-0.42 ± 0.02,3.47 ± 0.02
C=C[C@@H](C)[C@](C)(O)F>>C.C=CC(C)C(=O)F,0.28 ± 0.02,3.80 ± 0.02
C=C[C@@H](C)[C@](C)(O)F>>C=CCC.CC(=O)F,0.35 ± 0.02,3.84 ± 0.02
C1CC2N=C2N1.C=C(N=O)OC>>CO[C@@]1(N=O)C[C@@H]2CCNC1=N2,-1.32 ± 0.04,0.87 ± 0.04
C1CC2N=C2N1.C=C(N=O)OC>>CO[C@@](C)(N=O)N1C2=NCC[C@H]21,-0.43 ± 0.04,1.39 ± 0.04
C1CC2N=C2N1.C=C(N=O)OC>>CO[C@@H](CN1CC[C@@H]2N=C21)N=O,-0.72 ± 0.04,1.93 ± 0.04
C[C@@]1(N(CF)[C@@H](N)S)CP1>>C[C@@]1(N(CF)[C@@H]([NH3+])[S-])CP1,0.66 ± 0.03,1.31 ± 0.03
CC(CCN)NCO>>C=O.CC(N)CCN,0.72 ± 0.02,1.72 ± 0.02
CC(CCN)NCO>>C=NC(C)CCN.O,0.39 ± 0.02,2.30 ± 0.02
CC(CCN)NCO>>C=CC(C)NCO.N,0.56 ± 0.02,3.06 ± 0.02
CC(CCN)NCO>>C/C=C/CN.NCO,0.73 ± 0.02,3.25 ± 0.02